Lowest calculated barriers found (gas phase, no zero-point energy; reactants and products apart; closed-shell steps only)

# C=C[C@@H](N/C=C/B(O)O)[C@H]1CO1
- N=C[C@H](C/C=C/[C@H]1CO1)B(O)O: Ea = 38.5 ± 0.9 kcal/mol; ΔE = -7.0 ± 0.8 kcal/mol  ([3,3] sigmatropic shift)
- OB(O)[C@H]1C=N[C@@H]([C@H]2CO2)CC1: Ea = 62.3 ± 0.9 kcal/mol; ΔE = -16.3 ± 0.8 kcal/mol
- C=C/C=C1\CO1.N=CCB(O)O: Ea = 63.2 ± 0.8 kcal/mol; ΔE = 18.9 ± 0.8 kcal/mol
- C=C[C@@H](/N=C/CB(O)O)[C@H]1CO1: Ea = 65.0 ± 0.8 kcal/mol; ΔE = 3.3 ± 0.8 kcal/mol  ([1,3] hydrogen shift)

# CC/C(C)=C(\O)C(=S)OC
- C=C(CC)/C(O)=C(\S)OC: Ea = 38.2 ± 0.7 kcal/mol; ΔE = 21.3 ± 0.7 kcal/mol  ([1,5] hydrogen shift)
- C/C=C(C)/C(O)=C(\S)OC: Ea = 59.2 ± 0.7 kcal/mol; ΔE = 18.5 ± 0.7 kcal/mol  ([1,5] hydrogen shift)
- CCC(C)C(=O)C(=S)OC: Ea = 71.6 ± 0.7 kcal/mol; ΔE = -1.1 ± 0.7 kcal/mol  ([1,3] hydrogen shift)
- C=C(CC)[C@@]1(O)S[C@@H]1OC: Ea = 75.3 ± 0.7 kcal/mol; ΔE = 18.1 ± 0.7 kcal/mol
- C=O.CCC(C)C(O)=C=S: Ea = 76.3 ± 0.7 kcal/mol; ΔE = 40.6 ± 0.7 kcal/mol  (loss of formaldehyde)
- CO/C(S)=C(/O)C1(C)CC1: Ea = 90.9 ± 0.7 kcal/mol; ΔE = 26.2 ± 0.7 kcal/mol

# CC[C@@H]1[C@H](OC)N1O
- CC/C=N/C(O)OC: Ea = 45.1 ± 0.6 kcal/mol; ΔE = -50.7 ± 0.6 kcal/mol
- CCC(COC)N=O: Ea = 53.3 ± 2.1 kcal/mol; ΔE = -2.9 ± 0.6 kcal/mol
- CC/C(COC)=N\O: Ea = 55.7 ± 0.6 kcal/mol; ΔE = -20.9 ± 0.6 kcal/mol
- C/C=C\C(NO)OC: Ea = 57.4 ± 0.6 kcal/mol; ΔE = -7.2 ± 0.6 kcal/mol
- CCC1=NC1OC.O: Ea = 63.8 ± 0.6 kcal/mol; ΔE = -17.7 ± 0.6 kcal/mol  (loss of water)
- CCC1N=C1OC.O: Ea = 69.1 ± 0.6 kcal/mol; ΔE = -18.1 ± 0.6 kcal/mol  (loss of water)
- CCC(C=O)N(C)O: Ea = 70.7 ± 0.6 kcal/mol; ΔE = -20.9 ± 0.6 kcal/mol

# C[C@@H]1[C@@H]2CC[C@@](C)(O)[C@]12C
- CC[C@H]1[C@@H](C)[C@@]1(C)C(C)=O: Ea = 83.3 ± 0.4 kcal/mol; ΔE = 1.5 ± 0.4 kcal/mol

# C[S+](C)CS(=O)[O-]
- CSCS(C)(=O)=O: Ea = 33.1 ± 0.6 kcal/mol; ΔE = -34.6 ± 0.5 kcal/mol  ([1,3] shift of a group)
- C[S+](C)[CH-]S(=O)O: Ea = 34.4 ± 0.5 kcal/mol; ΔE = 15.9 ± 0.5 kcal/mol  ([1,3] hydrogen shift)
- COS(=O)CSC: Ea = 34.9 ± 0.5 kcal/mol; ΔE = -18.3 ± 0.5 kcal/mol  ([1,4] shift of a group)
- [CH2-][S+](C)CS(=O)O: Ea = 67.2 ± 0.5 kcal/mol; ΔE = 27.4 ± 0.5 kcal/mol

# CN1CC=C1Cl.N=NC1(N)CN1
- CN1C=C[C@@]1(Cl)N(N)[C@@]1(N)CN1: Ea = 45.0 ± 0.9 kcal/mol; ΔE = -16.4 ± 0.8 kcal/mol  (addition)

# C/C=N/C1CC1.CN(S)C(N)F
- CCN(SN(C)C(N)F)C1CC1: Ea = 46.5 ± 0.8 kcal/mol; ΔE = -9.7 ± 0.8 kcal/mol  (addition)
- CCN(NC(F)N(C)S)C1CC1: Ea = 105.8 ± 0.8 kcal/mol; ΔE = 14.9 ± 0.8 kcal/mol  (addition)

# CCN1CNC(C)N1
- C=NC(C)NNCC: Ea = 63.2 ± 0.6 kcal/mol; ΔE = 11.9 ± 0.6 kcal/mol
- C/C=N/CN(N)CC: Ea = 65.1 ± 0.6 kcal/mol; ΔE = 11.3 ± 0.6 kcal/mol
- C/C=N/N(CC)CN: Ea = 65.1 ± 0.6 kcal/mol; ΔE = 4.8 ± 0.6 kcal/mol
- C/C=N\N(CC)CN: Ea = 68.1 ± 0.6 kcal/mol; ΔE = 6.5 ± 0.6 kcal/mol
- C/C=N\CN(N)CC: Ea = 68.2 ± 0.6 kcal/mol; ΔE = 13.2 ± 0.6 kcal/mol

# CC[C@@H](C)C(C)(C)[C@H](Cl)CC
- C/C=C/C(C)(C)C(C)CC.Cl: Ea = 53.5 ± 0.8 kcal/mol; ΔE = 17.0 ± 0.8 kcal/mol  (loss of hydrogen chloride)

# C=CC([SiH3])N/C=C/Br
- N=CC(Br)C/C=C/[SiH3]: Ea = 29.6 ± 0.6 kcal/mol; ΔE = -14.4 ± 0.6 kcal/mol  ([3,3] sigmatropic shift)
- N=CC(Br)C/C=C\[SiH3]: Ea = 39.6 ± 0.6 kcal/mol; ΔE = -13.3 ± 0.6 kcal/mol  ([3,3] sigmatropic shift)
- C/C=C/[SiH3].N=C=CBr: Ea = 58.5 ± 0.6 kcal/mol; ΔE = 19.8 ± 0.6 kcal/mol
- C=C=C[SiH3].N=CCBr: Ea = 59.9 ± 0.6 kcal/mol; ΔE = 19.3 ± 0.6 kcal/mol
- [SiH3]C1=CCC(Br)CN1: Ea = 64.6 ± 0.6 kcal/mol; ΔE = -30.1 ± 0.6 kcal/mol
- N=C[C@@H](Br)[C@H]1C[C@@H]1[SiH3]: Ea = 65.5 ± 0.6 kcal/mol; ΔE = -8.8 ± 0.6 kcal/mol
- C[C@@H]1[C@H](Br)C=N[C@H]1[SiH3]: Ea = 71.1 ± 0.6 kcal/mol; ΔE = -28.2 ± 0.6 kcal/mol

# C=C[C@@H]1CCO[C@H](N)[C@H]1C
- C=C[C@H](CCO)[C@H](C)C=N: Ea = 59.5 ± 0.7 kcal/mol; ΔE = 16.2 ± 0.7 kcal/mol
- C=CC(C=C)[C@H](C)[C@@H](N)O: Ea = 86.6 ± 0.7 kcal/mol; ΔE = 16.5 ± 0.7 kcal/mol
- C=CC(CC)CCOC=N: Ea = 100.4 ± 0.7 kcal/mol; ΔE = 12.7 ± 0.7 kcal/mol

# C#CC(C)(N)OC=S
- C#CC(C)=N.O=CS: Ea = 13.9 ± 0.6 kcal/mol; ΔE = 8.4 ± 0.6 kcal/mol
- C=C=C(C)N.O=C=S: Ea = 29.8 ± 0.6 kcal/mol; ΔE = -23.2 ± 0.6 kcal/mol